Calculated barriers (gas phase, no zero-point energy; relative to separate molecules; closed-shell steps only; from a machine-learned potential, ±0.9 kcal/mol)

reaction, barrier (kcal/mol)
ClC/C=C\c1ccc(Cl)cc1.NO>>NOC(CCCl)c1ccc(Cl)cc1  53.2